Calculated reaction energies (gas phase, electronic energies; products apart; from a machine-learned potential, ±3 kJ/mol)

O=C(P)OC1=CC1

| product | reaction energy (kJ/mol) |
|---|---|
| O=C1CC1.O=C=P | -37 |
| O=C=P.OC1=CC1 | 56 |
| C1=C(OC2OP2)C1 | 81 |

CC1=CCCOC1(Cl)C#N

| product | reaction energy (kJ/mol) |
|---|---|
| CC1=C(C#N)OCCC1Cl | -32 |
| CC1=C(C#N)OCC=C1.Cl | 46 |
| C#N.CC1=C(Cl)OCC=C1 | 106 |
| C/C(=C/CCCl)C(=O)C#N | 8 |
| C[C@@]12C=CCO[C@]1(Cl)C2=N | 165 |
| C/C(=C/CC=O)C(Cl)=C=N | 113 |
| C=C/C=C(/C)C(O)(Cl)C#N | 58 |
| C=C=CCCOC(Cl)=C=N | 282 |

C=C[C@@]1(Br)CCO[C@@H]1C

| product | reaction energy (kJ/mol) |
|---|---|
| Br.C=CC1=CCOC1C | 69 |
| C=C[C@@H]1[C@H](Br)CO[C@@H]1C | 10 |
| C=CC(Br)(C=C)CCO | 62 |
| C=CC(Br)(C=C)C(C)O | 41 |